Calculated relative energies of isomers, kJ/mol (electronic energies, gas phase; best shapes found; ±2 kJ/mol)

isomer,energy
NC(C=O)C(N)(N)O,0
N[C@@H]1[C@@H](O)OC1(N)N,45
NC(N)(O)[C@@H]1N[C@H]1O,90

---

isomer,energy
[NH-][N+]1=C(O)C(BO)C1,0
O=C1NNCC12[BH2-][OH+]2,15
NN1CC2([BH2-][OH+]2)C1=O,75
O[C@@]12NN1C[C@]21[BH2-][OH+]1,207

---

isomer,energy
C/N=C1\CCCN=C1O,0
CC1=NCCC/C1=N\O,113
CN(O)C1=C=NCCC1,367

---

isomer,energy
C[C@@]1(O)SNC[C@@H]1C=O,0
CC(=O)C(C=O)CNS,29
CC(=O)/C(=C/O)CNS,33
CC(=O)C1C[NH+]([S-])C1O,78

---

isomer,energy
CC1CCSC(=O)N1O,0
C/C(CCSC=O)=N\O,51
C=CCCSC(=O)NO,83
C=CCCS/C(O)=N/O,109

---

isomer,energy
N=CC(O)SC=O,0
O=C[C@@H]1NO[C@@H]1S,237
O[C@@H]1S[C@H]2ON[C@@H]12,256

---

isomer,energy
CCC(O)CNC=S,0
CCC(=O)C(S)NC,14
CCC(O)(C=S)CN,38
CC[C@@]1(O)CN[C@H]1S,76
CC[C@@]1(O)C[NH2+][C@H]1[S-],133
CC[C@@]1([O-])C[NH2+][C@H]1S,235

---

isomer,energy
CC(S)C(N)=O,0
CC(S)C(=N)O,50
C/C(S)=C(\N)O,77
C[C@@H]1S[C@@]1(N)O,98

---

isomer,energy
CSCC(=O)CC(C)=S,0
CS/C=C1\CSC(C)O1,19
CS/C=C1/CSC(C)O1,22
C=C(CSC)OC(C)=S,44
C=C(S)OC(=C)CSC,107

---

isomer,energy
CNC(=S)NC=S,0
CNC(=N)SC=S,67
C/N=C(/N)SC=S,73
C[NH+]1C(=N)SC1[S-],165